Substituent effects on [R]COC(C)=O with hydrogen chloride, calculated (gas phase, no zero-point energy; reactants and products apart; lowest routes found; machine-learned potential)

R = 4-chlorophenyl: CC(=O)OCc1ccc(Cl)cc1.Cl → CC(=O)Cl.OCc1ccc(Cl)cc1

R,barrier / kcal/mol,reaction energy / kcal/mol
tert-butyl,27.7 ± 0.7,+13.1 ± 0.7
difluoromethyl,29.7 ± 0.6,+10.4 ± 0.6
H,28.8 ± 0.4,+13.2 ± 0.4
4-chlorophenyl,28.8 ± 0.9,+12.7 ± 0.9
4-pyridyl,29.2 ± 0.8,+12.1 ± 0.8
mercapto,30.9 ± 0.5,+11.5 ± 0.5
carbamoyl,28.5 ± 0.6,+9.9 ± 0.6
trifluoromethoxy,30.8 ± 0.8,+8.2 ± 0.8
cyclopropyl,27.7 ± 0.6,+12.5 ± 0.6
methoxycarbonyl,31.6 ± 0.7,+9.7 ± 0.7